Calculated reactions (electronic energies, gas phase; machine-learned potential)

Reactions of CN1O[C@@]2(F)C[C@@]12C
* C/N=C(\C)CC(=O)F, barrier 23 ± 2 kcal/mol
* C/N=C(\C)C1(F)CO1, barrier 41 ± 2 kcal/mol

Reactions of CCC(C)C(C)(C)N=C=O
* C=C(C)C(C)CC.N#CO, barrier 54 ± 1 kcal/mol
* CCC(C)=C(C)C.N#CO, barrier 55 ± 1 kcal/mol
* C=C(C)C(C)CC.N=C=O, barrier 61 ± 1 kcal/mol
* C/C=C\C.CC(C)=NC=O, barrier 70 ± 1 kcal/mol
* C=CCC.CC(C)=NC=O, barrier 71 ± 1 kcal/mol
* CCC1CC(O)=NC1(C)C, barrier 79 ± 1 kcal/mol
* CC[C@@H](C)[C@]1(C)CN1C=O, barrier 87 ± 1 kcal/mol